Easiest computed reactions found for CC=C=O, by partner (electronic energies, gas phase; relative to separate molecules; from a machine-learned potential)

| partner | products | barrier (kJ/mol) | reaction energy (kJ/mol) |
|---|---|---|---|
| boron trifluoride | CC(B(F)F)C(=O)F | 60 ± 2 | 1 ± 2 |
| methyl azide | C/C=C1\ON=NN1C | 73 ± 3 | -18 ± 2 |
| ethanol | C/C=C(\O)OCC | 119 ± 1 | -71 ± 1 |
| methanethiol | C/C=C(\O)SC | 126 ± 2 | -73 ± 2 |
| phosphine | C/C=C(\O)P | 153 ± 1 | -78 ± 2 |
| trimethylamine | CC(C)C(=O)N(C)C | 222 ± 9 | -196 ± 2 |